Loss of hydrogen, calculated reaction energy and barrier (gas phase, electronic energies; reactants and products apart; closed-shell steps only)

(reaction energy, barrier; kJ/mol)
Cl.O=C[SiH2]Cl>>Cl[SiH2]Cl.[C-]#[O+].[H][H]  -95 ± 1  175 ± 2
C=N[C@@]([SiH3])(CC)[C@@H](N)CN>>C=N[C@]1(CC)[SiH2]NC[C@@H]1N.[H][H]  -6 ± 3  200 ± 3
CCO.[SiH3][SiH2]Cl>>CC=O.[H][H].[SiH3][SiH2]Cl  +99 ± 2  268 ± 2
C/C(N)=N/CCO>>CC(=N)/N=C/CO.[H][H]  +151 ± 2  270 ± 2
ONBNCC#CCF>>FCC#CCNB1NO1.[H][H]  +104 ± 3  274 ± 3
CC1(C)OC[C@@H]2O[C@@]21O>>CC1(C)OCC(=O)C1=O.[H][H]  +55 ± 2  304 ± 2
COC1=C(C)C1>>C=C1C=C1OC.[H][H]  +162 ± 1  316 ± 1
O[Si@@H]1CC[C@@H](S)C1>>O[SiH]1CCC(=S)C1.[H][H]  +127 ± 2  334 ± 2
C=CBOC>>COB1C=C1.[H][H]  +230 ± 1  337 ± 2
O[C@@H]1CN[C@@H](O)C1>>O=C1CNC(O)C1.[H][H]  +90 ± 2  383 ± 2
CC1(C)NBOCN1>>CC1(C)N=COBN1.[H][H]  +99 ± 2  440 ± 9
CC(C)C(C)(C)C(C)C>>CC1(C)C(C)(C)C1(C)C.[H][H]  +163 ± 2  467 ± 8